Computed reactions and their energies (electronic energies, gas phase; reactants and products apart; closed-shell steps only; from a machine-learned potential)

From CCC1CN1O.OOC(O)CS
- CCC1C[NH+]1[O-].OOC(O)CS: energy change 84 ± 4 kJ/mol


From C[SiH2]CNCO
- C=O.C[SiH2]CN: energy change 76 ± 2 kJ/mol
- C.C1NC[SiH2]O1: energy change -64 ± 2 kJ/mol
- C=NC[SiH2]C.O: energy change 41 ± 2 kJ/mol
- C[SiH2]CNC=O.[H][H]: energy change 28 ± 2 kJ/mol


From C=C1OC1=C=O.C=NOC1CS1
- C=C1O[C@]12C(=O)CN2O[C@H]1CS1: energy change -158 ± 4 kJ/mol
- C=NOC12C[S+]1C(C(C)=O)=C2[O-]: energy change -271 ± 4 kJ/mol


From C/C=N/C(OC)=C(/S)CC
- CC[C@]1(S)C(OC)=N[C@@H]1C: energy change -9 ± 3 kJ/mol
- C/C=N/C(OC)C(=S)CC: energy change 13 ± 3 kJ/mol
- CC/N=C(\OC)C1(S)CC1: energy change 35 ± 3 kJ/mol


From CC1(F)C=CCC1=O
- CC1=CC=CC1=O.F: energy change 50 ± 2 kJ/mol
- C=C1C=CCC1=O.F: energy change 35 ± 2 kJ/mol
- C/C(F)=C\C=C/C=O: energy change 63 ± 2 kJ/mol
- C=C/C=C(/F)C(C)=O: energy change 59 ± 2 kJ/mol
- CC1(F)C=CC=C1O: energy change 47 ± 2 kJ/mol
- C.O=C1C=CC=C1F: energy change 116 ± 2 kJ/mol
- O=C1CC[C@H]2C[C@@]12F: energy change 43 ± 2 kJ/mol


From CNC(C)(N)OBr
- C/N=C(\C)N.OBr: energy change 45 ± 2 kJ/mol
- CNC(C)=N.OBr: energy change 35 ± 2 kJ/mol
- CC(N)=O.CNBr: energy change -63 ± 2 kJ/mol


From CCC(Br)(CO)CCO
- Br.C/C=C(/CO)CCO: energy change 89 ± 3 kJ/mol
- Br.CC/C(=C\O)CCO: energy change 75 ± 3 kJ/mol
- C[C@H](Br)[C@@H](CO)CCO: energy change 6 ± 3 kJ/mol
- C=CC(Br)(CC)CO.O: energy change 51 ± 3 kJ/mol
- C=O.CCC(Br)CCO: energy change 83 ± 3 kJ/mol
- CCC(C)(Br)COCO: energy change 9 ± 3 kJ/mol


From NC1CCNCS1
- C=NCCC(N)S: energy change 66 ± 2 kJ/mol
- N=CCCNCS: energy change 67 ± 2 kJ/mol
- N/C=C/CNCS: energy change 81 ± 2 kJ/mol
- C=CC(N)SCN: energy change 73 ± 2 kJ/mol
- C1=CSCNC1.N: energy change 61 ± 2 kJ/mol
- C=NCSC(C)N: energy change 70 ± 2 kJ/mol


From C[C@H](N)[C@@]12CC[C@@H](C1)N2C
- C=CCC/C(=N/C)C(C)N: energy change -3 ± 3 kJ/mol
- C=N[C@H]1CC[C@H]([C@H](C)N)C1: energy change -68 ± 3 kJ/mol
- CNC1(C(C)N)CC=CC1: energy change -55 ± 3 kJ/mol


From CCC(C)C1=C(C)OCC1
- C/C=C1\CCOC1C.C=C: energy change 132 ± 2 kJ/mol
- C/C=C(\C(C)=O)C(C)CC: energy change 5 ± 2 kJ/mol
- C.C=C1OCC/C1=C\CC: energy change 88 ± 2 kJ/mol
- C=C=C(CCO)C(C)CC: energy change 116 ± 2 kJ/mol
- C/C=C(/CC=O)C(C)CC: energy change 29 ± 2 kJ/mol


From C=C=CCCP.NOC1(N)CO1
- C=C=CCCPOCC(N)ON: energy change -158 ± 4 kJ/mol
- C=C=CCC[PH2]1CC(N)(ON)O1: energy change -106 ± 4 kJ/mol


From COC(C)=C=C(C)CF
- C=O.CC#CC(C)CF: energy change 53 ± 3 kJ/mol
- CC(=O)/C(C)=C(/C)CF: energy change -139 ± 3 kJ/mol
- CC#C/C(C)=C/F.CO: energy change 68 ± 3 kJ/mol
- C=C=C=C(C)CF.CO: energy change 122 ± 3 kJ/mol
- C.COC#C/C(C)=C/F: energy change 128 ± 3 kJ/mol